Calculated barriers for different R in [R]C=N with hydrogen sulfide (addition) (gas phase, no zero-point energy; relative to separate molecules; lowest routes found)

R = methoxymethyl: COCC=N.S → COCC(N)S

| R | barrier (kcal/mol) | reaction energy (kcal/mol) |
|---|---|---|
| trimethylsilyl | 18.6 ± 0.5 | -20.4 ± 0.5 |
| hydroxymethyl | 22.6 ± 0.4 | -17.2 ± 0.3 |
| ethynyl | 26.1 ± 0.4 | -14.6 ± 0.3 |
| H | 26.3 ± 0.2 | -20.1 ± 0.2 |
| methoxymethyl | 26.8 ± 0.4 | -18.9 ± 0.4 |
| carbamoyl | 27.3 ± 0.4 | -14.9 ± 0.4 |
| carboxy | 27.7 ± 0.4 | -18.5 ± 0.4 |
| methoxycarbonyl | 28.8 ± 0.5 | -16.4 ± 0.5 |
| difluoromethyl | 29.4 ± 0.4 | -19.4 ± 0.4 |
| mercapto | 32.3 ± 0.4 | -12.9 ± 0.3 |
| chloro | 32.9 ± 0.3 | -15.0 ± 0.3 |